Calculated relative energies of isomers, kcal/mol (gas phase, electronic energies; best shapes found; ±0.7 kcal/mol)

CC/C(C)=C1/CCCC1N < CCC/C(C=N)=C(\C)CC < CC[C@@]1(C)[C@@H]2[C@@H](N)CC[C@@H]21 < CC/C(C)=C/CCCC=N
0.0, 8.5, 9.5, 12.8